Isomers, calculated energies in kcal/mol (gas phase, no zero-point energy; best shapes found; ±0.6 kcal/mol)

| isomer | energy |
|---|---|
| CSCC1CS1 | 0.0 |
| C=C(S)CSC | 1.7 |
| CSC/C=C/S | 2.5 |
| CS/C=C/CS | 3.2 |
| [CH2-]/[S+]=C\CSC | 35.9 |

| isomer | energy |
|---|---|
| C=C/N=C(/CC)OC(=O)O | 0.0 |
| CCC1=NCCOC(=O)O1 | 0.6 |
| CCC(=O)/N=C\COC=O | 5.5 |
| C/C=C1/NCCOC(=O)O1 | 10.9 |
| CC=C=NCCOC(=O)O | 14.2 |

| isomer | energy |
|---|---|
| CC[C@H]1C[C@H](C)C(=O)S1 | 0.0 |
| CCCC1CCC(=O)S1 | 1.9 |
| C[C@H]1C[C@@H](S)CCC1=O | 6.7 |
| C[C@H]1C[C@@H]2CC[C@@]1(O)S2 | 9.1 |
| C[C@H]1CC=CC[C@@]1(O)S | 18.5 |
| C[C@H]1C=CCC[C@@]1(O)S | 18.7 |
| CC[C@@]1(O)SC=C[C@@H]1C | 19.0 |

| isomer | energy |
|---|---|
| O=C=NC1CNN(S)C1 | 0.0 |
| O=C=NCC1CNN1S | 13.3 |
| O=C=NCC1C[NH2+]N1[S-] | 33.7 |